Isomers, calculated energies in kcal/mol (electronic energies, gas phase; best shapes found; from a machine-learned potential)

| isomer | energy |
|---|---|
| C=NC(=N)Cl | 0.0 |
| C=C(Cl)N=N | 25.4 ± 0.3 |
| ClC1=NNC1 | 30.3 ± 0.3 |
| ClCC1=NN1 | 45.3 ± 0.3 |
| ClNC1=NC1 | 48.3 ± 0.3 |
| ClC12CN1N2 | 56.0 ± 0.3 |

---

| isomer | energy |
|---|---|
| C/C=C(C)/C(CC)=N\C | 0.0 |
| C=C/C(C)=C(/CC)NC | 3.4 ± 0.6 |
| C/C=C(\C)C1(NC)CC1 | 13.0 ± 0.6 |
| CCC1(C)N(C)C12CC2 | 30.1 ± 0.6 |
| C/C=C(\C)C1([NH2+]C)[CH-]C1 | 80.3 ± 0.7 |

---

| isomer | energy |
|---|---|
| C[C@@H]1N2C=CC(=O)[C@@]12/C=C/Cl | 0.0 |
| CC1N=CCC(=O)C1=C=CCl | 4.6 ± 0.8 |
| CC1N=CCC(O)=C1C#CCl | 10.9 ± 0.8 |
| C=C/N=C\CC(=O)C#CCCl | 29.8 ± 0.8 |

---

| isomer | energy |
|---|---|
| C=CCC(=O)C(=O)CC(C)C=C | 0.0 |
| C=C/C=C(\O)C(=O)CC1CCC1 | 0.4 ± 0.5 |
| C/C=C\C(=O)C(=O)CC1CCC1 | 1.3 ± 0.5 |
| C=CCC(=O)C(=O)CC1CCC1 | 3.9 ± 0.5 |
| C=CC(C=O)C(=O)CC1CCC1 | 7.8 ± 0.5 |

---

| isomer | energy |
|---|---|
| C=C(CC)N(C)P | 0.0 |
| CN(P)C1(C)CC1 | 8.6 ± 0.5 |
| CC[C-](C)[N+](C)=P | 10.9 ± 0.5 |
| C[NH+](P)C1(C)[CH-]C1 | 82.9 ± 0.6 |

---

| isomer | energy |
|---|---|
| CC(C)=[NH+][B-](=O)C=N | 0.0 |
| CC(C)=[N+]1O[BH-]1C=N | 58.8 ± 0.6 |
| CC1(C)NOB1C=N | 59.2 ± 0.6 |
| C=C(C)NOBC=N | 64.8 ± 0.6 |
| CC1=[NH+]O[B-]1(C)C=N | 69.3 ± 0.6 |